Reactions found by calculation (gas phase, no zero-point energy; ±0.6 kcal/mol)

CC(=O)C[SiH:1](C)[O:2][F:3] → CC(=O)C[Si:1](C)([OH:2])[F:3] (rearrangement): broken Si1–H4, O2–F3; formed Si1–F3, O2–H4; reaction energy -144 kcal/mol   Ea = 24 kcal/mol

CC(=O)[CH2:1][SiH:2](C)[O:3][F:4] → CC(=O)[CH2:1][O:3][SiH:2](C)[F:4] (rearrangement): broken C1–Si2, O3–F4; formed C1–O3, Si2–F4; reaction energy -116 kcal/mol   Ea = 25 kcal/mol

CC(=O)C[SiH:1]([CH3:2])[O:3][F:4] → CC(=O)C[SiH:1]([O:3][CH3:2])[F:4] (rearrangement): broken Si1–C2, O3–F4; formed Si1–F4, C2–O3; reaction energy -115 kcal/mol   Ea = 26 kcal/mol

CC(=[O:1])[CH2:2][SiH](C)OF → C/C([OH:1])=[CH:2]/[SiH](C)OF ([1,3] hydrogen shift): broken C2–H3; formed O1–H3; reaction energy +8 kcal/mol   Ea = 61 kcal/mol